[3,3] sigmatropic shift, calculated barrier and reaction energy (gas phase, no zero-point energy; closed-shell steps only)

barrier, reaction energy in eV
C#C[C@H]1C(=O)OC[C@H]1c1cccs1>>O=C1C=C=CC2C=CS/C2=C/CO1  1.74 ± 0.04  0.91 ± 0.04
C=C(C)OC(=C)/C(C)=C\N>>C=C=C(C)C(N)CC(C)=O  1.88 ± 0.03  -0.01 ± 0.03
C=CC1C=C1N=C>>C1=CC=CCCN=1  0.76 ± 0.03  -1.42 ± 0.02
O=C=C(F)S/C=C/Br>>FC#COC(Br)C=S  2.73 ± 0.03  2.10 ± 0.02
C=C(O)CSCN>>C=C(O)C[NH2+]C[S-]  2.40 ± 0.02  1.12 ± 0.02
O=NC(O)N1C=C1S>>O/C=N/OC1(S)C=N1  0.62 ± 0.03  -1.82 ± 0.02
N#COC(O)C=C=C=S>>O=C=NC(=C=S)/C=C/O  0.71 ± 0.03  -1.45 ± 0.03
O=c1ccsn1O>>O/N=C1\OC1C=S  2.94 ± 0.09  1.97 ± 0.02
C=C[C@H]1COC(=O)[C@H]1C#CC>>CC1=C=CC(=O)OC/C=C/C1  1.55 ± 0.02  0.79 ± 0.02
C=C(C)[C@H]1C(=O)OC[C@H]1C(=C)C>>C/C1=C/COC(=O)/C=C(/C)CC1  1.94 ± 0.02  0.11 ± 0.02